Calculated barriers (gas phase, electronic energies; relative to separate molecules)

product, barrier (kcal/mol)

Start: CC(C)CC(=O)Cl.Oc1ccccc1
CC(C)CC(=O)Oc1ccccc1.Cl	22 ± 1
CC(C)C[C@@](O)(Cl)[C@H]1C=CC=CC1=O	30 ± 1
CC(C)[C@@H](C(=O)Cl)[C@@H]1C=CCC(O)=C1	69 ± 1
C[C@@H](CC(=O)Cl)C[C@H]1C=CCC=C1O	83 ± 1
CC(C)(CC(=O)Cl)[C@H]1C=C[C@H](O)C=C1	84 ± 1


Start: C#N.O=C(Cl)Cc1ccc(Cl)cc1
N=CO/C(Cl)=C\c1ccc(Cl)cc1	42 ± 1
N=CC1C=C(Cl)C=C/C1=C/C(=O)Cl	43 ± 1
O=C(Cl)C[C@]12C=C[C@](Cl)(C=C1)C=N2	44 ± 1
O=C(Cl)CC1=C[C@@H]2N=C[C@H]1C=C2Cl	44 ± 1
O=C(Cl)C[C@]12C=C[C@](Cl)(C=C1)N=C2	46 ± 1
N#CC1C=C(CC(=O)Cl)CC=C1Cl	57 ± 1
N#CC1C=C(Cl)CC=C1CC(=O)Cl	58 ± 1
N=CC1(CC(=O)Cl)C=C=C(Cl)C=C1	100 ± 1
N=CC1C=C(CC(=O)Cl)C=C=C1Cl	100 ± 1


Start: C=CC(P)OC.CC1C2=C1N2N
CO[C@@H](P)[C@@H]1C[C@@]23[C@@H](C)[C@]12N3N	6 ± 1


Start: CBC.O=C(Cl)CC(F)F
CB(C)OC(Cl)CC(F)F	9 ± 1
CBOC(C)(Cl)CC(F)F	24 ± 1
CB(C)C(F)(F)CC(=O)Cl.[H][H]	38 ± 1
CBCC(=O)CC(F)F.Cl	56 ± 1


Start: O=C(Cl)Cc1ccc(F)cc1
Cl.O=C=Cc1ccc(F)cc1	45 ± 1
O=CC(Cl)c1ccc(F)cc1	70 ± 1
O=C(Cl)/C=C1/C=CC(F)=CC1	76 ± 1
FC1=C[C@@H]2OC(Cl)=C[C@@H]2C=C1	78 ± 2


Start: CC#CNF.NC1C2=C1[SiH2]2
CC(=C=NF)[SiH2]C1=CC1N	3 ± 1
CC(=C=NF)[C@@]12[SiH2][C@H]1[C@@H]2N	5 ± 1
CC(=C=N)C(N)C#C[SiH2]F	10 ± 2